Retro-[2+2] cycloaddition, calculated reaction energy (electronic energies, gas phase; products apart; closed-shell steps only)

reaction energy in kcal/mol
C=C1CCC1=O | C=C=C.C=C=O | 36.0 ± 0.2
CC/C=C1\OC(=O)C1=C=NS | CCC=C=C=C=NS.O=C=O | 1.5 ± 0.8
CCC1(CF)CCN1[SiH3] | C=C(CC)CF.C=N[SiH3] | 20.4 ± 0.6
NC1(CP)CCO1 | C=C(N)CP.C=O | 15.2 ± 0.5
CC1(O)COP1Cl | C=C(C)O.O=PCl | 2.6 ± 0.5
C[C@]1(O)OC[C@H]1O | C=CO.CC(=O)O | -10.8 ± 0.3